Computed reactions and their energies (gas phase, electronic energies; relative to separate molecules; products apart, ions in contact; closed-shell steps only)

reaction, reaction energy (kcal/mol)
C=NNC1(O)CC1>>C=NNC(=O)CC,-32.9 ± 0.5
C=NNC1(O)CC1>>C=N/N=C(\O)CC,-29.1 ± 0.5
C=NNC1(O)CC1>>CN=N.O=C1CC1,+29.7 ± 0.5
C=NNC1(O)CC1>>C=NN=C1CC1.O,+22.6 ± 0.5
C=NNC1(O)CC1>>CN=N.OC1=CC1,+52.0 ± 0.5
C#N.O=[N+]([O-])CCl>>ClCN1OC=NO1,+22.7 ± 0.5
C#N.O=[N+]([O-])CCl>>N=CO/[N+]([O-])=C\Cl,+9.8 ± 0.5
C#N.O=[N+]([O-])CCl>>C=NO/[N+]([O-])=C/Cl,+43.3 ± 0.5
C#N.O=[N+]([O-])CCl>>C#[N+][O-].O=NCCl,+41.9 ± 0.5
C=C1C2=CC1(CC)CC=NO2>>C=C=C1C=C(CC)CC=NO1,-23.8 ± 0.8
C=CC=C.OB(O)CCl>>C/C=C\CC(Cl)B(O)O,-20.4 ± 0.6
C=CC=C.OB(O)CCl>>C/C=C\COB(O)CCl,-9.9 ± 0.6
C=CC=C.OB(O)CCl>>C=CC(C)OB(O)CCl,-11.8 ± 0.6
C=CC=C.OB(O)CCl>>C=CCCOB(O)CCl,-9.3 ± 0.6
C=CC=C.OB(O)CCl>>C/C=C/COB(O)CCl,-10.5 ± 0.6
CC([NH3+])Cl>>CC=[NH2+].Cl,+2.4 ± 0.3
CC([NH3+])Cl>>C=CCl.[NH4+],+13.0 ± 0.3
CC([NH3+])Cl>>C=C[NH3+].Cl,+12.8 ± 0.3
CC([NH3+])Cl>>CC(=[NH2+])Cl.[H][H],+25.3 ± 0.3
C=C/C=C/OC.ClCBr>>C/C=C\[C@H](OC)[C@@H](Cl)Br,-19.1 ± 0.6
C=C/C=C/OC.ClCBr>>CO/C=C/[C@H](C)[C@H](Cl)Br,-23.0 ± 0.6
C=C/C=C/OC.ClCBr>>COC/C=C\CC(Cl)Br,-17.1 ± 0.6
C=C/C=C/OC.ClCBr>>CO/C=C/CCC(Cl)Br,-24.0 ± 0.6
C=C/C=C/OC.ClCBr>>C=C[C@H](COC)[C@@H](Cl)Br,-19.1 ± 0.6